Calculated relative energies of isomers, kcal/mol (gas phase, no zero-point energy; best shapes found; ±0.6 kcal/mol)

C=NN(C=O)CO < C/N=N/COC=O < C=NN1COC1O
0.0, 5.9, 25.1

C/C=C(Cl)\C=C1/CC=N1 < C/C=C(/Cl)C#CCC=N < C=CC(Cl)=C=CCC=N < CCC(Cl)=C=C=CC=N
0.0, 4.6, 7.3, 9.5